Isomers, calculated energies in kcal/mol (electronic energies, gas phase; best shapes found; ±0.6 kcal/mol)

| isomer | energy |
|---|---|
| CN1C2=CSCC1SC2 | 0.0 |
| C=CS/C=C(/C=S)NC | 0.7 |
| C=CSCC1(N=C)CS1 | 4.4 |
| C=CSC/C(=C/S)N=C | 6.5 |
| C=CSC/C(C=S)=N/C | 7.0 |